Easiest reactions found, calculated (electronic energies, gas phase; products apart; closed-shell steps only)

Reactions of C=C(O)C(=C)B(N)O

| product | reaction energy (kcal/mol) | barrier (kcal/mol) |
|---|---|---|
| NB(O)C1=C(O)CC1 | 5 ± 1 | 41 ± 1 |
| CC1(B(N)O)CC1=O | 13 ± 1 | 56 ± 1 |
| C=C(B(N)O)C(C)=O | -14 ± 1 | 57 ± 1 |
| C=C(O)C1(C)OB1N | 27 ± 1 | 68 ± 1 |

---

Reactions of C[C@@H]1CCS[C@@](C)(N)C1

| product | reaction energy (kcal/mol) | barrier (kcal/mol) |
|---|---|---|
| CC(=N)CC(C)CCS | 16 ± 1 | 51 ± 1 |
| C.CC1CCSC(=N)C1 | 14 ± 1 | 109 ± 1 |

---

Reactions of N/C=C(/F)P1NO1

| product | reaction energy (kcal/mol) | barrier (kcal/mol) |
|---|---|---|
| N=C/C(F)=P\ON | 7 ± 1 | 21 ± 1 |
| N=[P+]([O-])/C(F)=C\N | -60 ± 1 | 25 ± 2 |
| N=C/C(F)=P\NO | 8 ± 1 | 29 ± 1 |

---

Reactions of C#CC(=C)C1CC(OC)=N1

| product | reaction energy (kcal/mol) | barrier (kcal/mol) |
|---|---|---|
| C#CC(=C)/C=N/C(=C)OC | 2 ± 1 | 33 ± 1 |
| C#CC(=C)/C=N\C(=C)OC | 11 ± 1 | 41 ± 1 |
| CO[C@@]12C=C=C3CN1[C@H]3C2 | 57 ± 1 | 79 ± 1 |

---

Reactions of CN1NC(=C=S)CNC1N

| product | reaction energy (kcal/mol) | barrier (kcal/mol) |
|---|---|---|
| C=NC(N)NCC(=N)C=S | -20 ± 1 | 39 ± 1 |
| CN1N=C([C]S)CNC1N | 22 ± 1 | 41 ± 1 |
| CN1N=C(C=S)CNC1N | -25 ± 1 | 46 ± 2 |
| CN(C=N)NC(=C=S)CN | 2 ± 1 | 52 ± 1 |
| CN1C=NCC(=C=S)N1.N | 9 ± 1 | 59 ± 1 |

---

Reactions of C/C=C/C(C)CCC

| product | reaction energy (kcal/mol) | barrier (kcal/mol) |
|---|---|---|
| C/C=C/CC.C=CC | 24 ± 1 | 60 ± 1 |
| CC[C@@H]1CCC[C@@H]1C | -13 ± 1 | 98 ± 1 |
| C[C@@H]1CCC[C@H](C)C1 | -21 ± 1 | 102 ± 1 |